Calculated reactions, lowest barriers found (gas phase, electronic energies; ±2 kJ/mol)

product, barrier, reaction energy (kJ/mol)

Start: C=C=C1OCNC1C
C=CC(=O)C(C)N=C	192	-67
C=C=C(O)C(C)N=C	207	34
C=CNCOC#CC	251	92